Computed activation energies (gas phase, electronic energies; closed-shell steps only; machine-learned potential, ±4 kJ/mol)

From Nc1ccc(/C=C/C(=O)O)cc1
1. N=C1C=CC(/C=C/C(=O)O)=CC1; activation energy 339 kJ/mol